Lowest calculated barriers found (gas phase, electronic energies; reactants and products apart; closed-shell steps only; from a machine-learned potential)

{"reactant": "N#C/C(=C/C1OCO1)OF", "reactions_kj_mol": [{"product": "N#CC(=O)C(F)C1OCO1", "barrier": 79, "reaction_energy": -349, "error": 9, "type": "[1,3] shift of a group"}, {"product": "F.N#CC(=O)C=C1OCO1", "barrier": 89, "reaction_energy": -366, "error": 9, "type": "loss of hydrogen fluoride"}, {"product": "C=O.N#C/C(=C/C=O)OF", "barrier": 164, "reaction_energy": 1, "error": 3, "type": "retro-[2+2] cycloaddition"}]}

---

{"reactant": "O=C=C1CON2COC2C1=S", "reactions_kj_mol": [{"product": "C=O.O=C=C1CON=CC1=S", "barrier": 180, "reaction_energy": -22, "error": 9, "type": "retro-[2+2] cycloaddition"}, {"product": "C=NOCC(=C=O)C(=S)C=O", "barrier": 184, "reaction_energy": -86, "error": 3}, {"product": "O=C=C1COC2(NCO2)C1=S", "barrier": 283, "reaction_energy": -189, "error": 3}, {"product": "O=C=C1CO[C@H]2N[C@H](O2)C1=S", "barrier": 297, "reaction_energy": -186, "error": 4}]}

---

{"reactant": "N[C@]1(O)OC[C@H]1O", "reactions_kj_mol": [{"product": "NC(=O)C(O)CO", "barrier": 114, "reaction_energy": -110, "error": 2}, {"product": "N=C(O)C(O)CO", "barrier": 148, "reaction_energy": -53, "error": 2}, {"product": "N.O=C1OCC1O", "barrier": 160, "reaction_energy": 13, "error": 2, "type": "loss of ammonia"}, {"product": "C=CO.NC(=O)O", "barrier": 227, "reaction_energy": -73, "error": 2, "type": "retro-[2+2] cycloaddition"}]}

---

{"reactant": "N#CN(F)N1NO1.O=C1C=CSC1", "reactions_kj_mol": [{"product": "N#CN(F)N=N.O=C1C=CS(=O)C1", "barrier": 96, "reaction_energy": -217, "error": 4}]}